Loss of acetic acid: 12 computed examples (gas phase, no zero-point energy; products apart; closed-shell steps only; from a machine-learned potential)

(reaction energy, barrier; kcal/mol)
CC(=O)CC(O)(C#N)CC(=O)O | CC(=O)CC(=O)C#N.CC(=O)O | 19.2 ± 0.8 | 97.1 ± 0.9
CC(=O)OC(C)(O)C#N | CC(=O)C#N.CC(=O)O | 10.6 ± 0.6 | 19.7 ± 0.6
CC(=O)OC(O)(C#N)CC=O | CC(=O)O.N#C/C(O)=C\C=O | 12.5 ± 0.8 | 43.6 ± 0.8
CC(=O)O/C=C/C(=O)COC(C)=O | C#CC(=O)COC(C)=O.CC(=O)O | 33.2 ± 0.5 | 87.0 ± 0.5
CC(O)(O)C#N | CC(=O)O.[C-]#[NH+] | 12.1 ± 0.4 | 44.7 ± 0.5
C#CCC(O)(C#N)OC(C)=O | C#CCC(=O)C#N.CC(=O)O | 11.6 ± 0.8 | 19.7 ± 0.8
CC=C=C(C)OC(C)O | CC#CCC.CC(=O)O | -10.9 ± 0.4 | 46.5 ± 0.4
CC(=O)OC(O)(C#N)CCF | CC(=O)O.N#C/C(O)=C/CF | 15.2 ± 0.8 | 50.6 ± 0.8
CNC(CO)OC(C)=O | CC(=O)O.CN/C=C/O | 18.8 ± 0.6 | 34.9 ± 0.6
CC(=O)OCC(O)C#N | C=C(O)C#N.CC(=O)O | 11.8 ± 0.6 | 53.2 ± 0.6
CC(=O)OC(O)(C#N)CC=O | CC(=O)O.N#CC(=O)CC=O | 11.6 ± 0.8 | 20.8 ± 0.8
CNC(CO)OC(C)=O | C/N=C/CO.CC(=O)O | 11.5 ± 0.6 | 36.0 ± 0.6